NCF with 8 partners: lowest calculated barriers found (electronic energies, gas phase; relative to separate molecules; products apart, ions in contact; ±0.5 kcal/mol)

methylborane: CBF.CN, barrier 10 kcal/mol, ΔE -47 kcal/mol
dimethylborane: CB(C)F.CN, barrier 17 kcal/mol, ΔE -47 kcal/mol
hydrazoic acid: N#N.[NH-][NH2+]CF, barrier 37 kcal/mol, ΔE 5 kcal/mol
dimethylamine: CN(C)CN.F, barrier 37 kcal/mol, ΔE -3 kcal/mol
N,N-dimethylvinylamine: C=N.CC=[N+](C)C.[F-], barrier 38 kcal/mol, ΔE 29 kcal/mol
1-methoxybutadiene: C/C=C\C(NCF)OC, barrier 43 kcal/mol, ΔE -14 kcal/mol
2-methoxybutadiene: CO/C(C)=C/CNCF, barrier 44 kcal/mol, ΔE -15 kcal/mol
cyclopentadiene: FCNC1C=CCC1, barrier 48 kcal/mol, ΔE -14 kcal/mol